Calculated relative energies of isomers, kcal/mol (electronic energies, gas phase; best shapes found; machine-learned potential, ±0.6 kcal/mol)

isomer,energy
O=C1CSC[C@@H]2O[C@]12S,0.0
O=CC(=S)C1CSCO1,3.1
S=C1[C@@H]2CSC[C@H]1OO2,51.6

---

isomer,energy
NCN(N)C#CC=O,0.0
NCOC=C=C=NN,5.7
N=NC=C=COCN,8.2

---

isomer,energy
C[C@@H]1CCS[C@@H]1CN,0.0
C/C(=C/CN)CCS,18.6
C[C@@H](CCS)[C@@H]1CN1,30.0
C/C(=[C-]/C[NH3+])CCS,89.2

---

isomer,energy
C[C@H](C=O)[C@](C)(N)Cl,0.0
CCC(N)(Cl)CC=O,1.2
C[C@@H]1[C@@H](O)C[C@@]1(N)Cl,10.9